Computed activation energies (gas phase, no zero-point energy; relative to separate molecules; machine-learned potential, ±0.9 kcal/mol)

{
  "reactant": "C=C(Cl)C(=S)S.OC/C=C(/O)F",
  "reactions_kcal_mol": [
    {
      "product": "C=C(Cl)C(S)(S)C(CO)C(=O)F",
      "barrier": 13.3,
      "type": "addition"
    },
    {
      "product": "C/C(Cl)=C(/S)S/C(CO)=C(\\O)F",
      "barrier": 34.4,
      "type": "addition"
    }
  ]
}